Computed reactions and their energies (electronic energies, gas phase; products apart; from a machine-learned potential, ±0.6 kcal/mol)

reactant: C=C(P)C(C)(C)SC
product: C=S.CC(C)=C(C)P
reaction energy: 26.1 kcal/mol

reactant: C=C(P)C(C)(C)SC
product: CSC(C)(C)C1CP1
reaction energy: -3.6 kcal/mol

reactant: C=C(P)C(C)(C)SC
product: CSC(C)(C)C(C)=P
reaction energy: -2.8 kcal/mol

reactant: C=C(P)C(C)(C)SC
product: CSC1(P)CC1(C)C
reaction energy: 6.3 kcal/mol